Easiest reactions found, calculated (gas phase, electronic energies; products apart; closed-shell steps only)

Reactions of CC(=O)OC(CCF)c1ccc(Cl)cc1
* CC(=O)OC1C=C(Cl)C=C/C1=C\CCF, barrier 2.44 ± 0.05 eV; ΔE = 1.36 ± 0.05 eV  ([3,3] sigmatropic shift)
* C=CC(OC(C)=O)c1ccc(Cl)cc1.F, barrier 2.80 ± 0.05 eV; ΔE = 0.62 ± 0.05 eV  (loss of hydrogen fluoride)
* C=CF.CC(=O)O/C=C1/C=CC(Cl)=CC1, barrier 3.42 ± 0.05 eV; ΔE = 2.39 ± 0.05 eV

* * *

Reactions of O=COCC[N+](=O)[O-]
* [O-][N+]1=CCOC(O)O1, barrier 2.27 ± 0.03 eV; ΔE = 1.03 ± 0.02 eV
* C=COC=O.O=NO, barrier 2.36 ± 0.03 eV; ΔE = 0.91 ± 0.02 eV
* O=COC/C=[N+](\[O-])O, barrier 2.84 ± 0.02 eV; ΔE = 0.56 ± 0.02 eV  ([1,3] hydrogen shift)
* O=COCCON=O, barrier 2.93 ± 0.02 eV; ΔE = 0.08 ± 0.02 eV  ([1,2] shift of a group)
* C=O.C=[N+]([O-])OC=O, barrier 3.01 ± 0.03 eV; ΔE = 1.90 ± 0.02 eV  (loss of formaldehyde)

* * *

Reactions of BCOCC(C)C
* CC1(C)BCOC1.[H][H], barrier 1.18 ± 0.02 eV; ΔE = 0.49 ± 0.02 eV  (loss of hydrogen)
* C=[O+][BH2-]CC(C)C, barrier 2.29 ± 0.02 eV; ΔE = -0.11 ± 0.02 eV
* B=C.CC(C)CO, barrier 3.66 ± 0.02 eV; ΔE = 1.15 ± 0.02 eV

* * *

Reactions of CNCC(O)(O)CS
* CNCC(=O)CS.O, barrier 1.86 ± 0.02 eV; ΔE = 0.57 ± 0.02 eV  (loss of water)
* CNC/C(O)=C/S.O, barrier 2.97 ± 0.02 eV; ΔE = 0.76 ± 0.02 eV  (loss of water)
* CNC/C(O)=C\S.O, barrier 2.98 ± 0.02 eV; ΔE = 0.86 ± 0.02 eV  (loss of water)
* CNCC(=O)O.CS, barrier 3.45 ± 0.02 eV; ΔE = 0.15 ± 0.02 eV  (loss of methanethiol)
* CNCC(O)(S)CO, barrier 3.47 ± 0.02 eV; ΔE = 0.43 ± 0.02 eV
* CNC.O=C(O)CS, barrier 3.72 ± 0.02 eV; ΔE = 0.29 ± 0.02 eV  (loss of dimethylamine)